Calculated reactions (gas phase, no zero-point energy; relative to separate molecules)

reaction, barrier (kcal/mol)
C=C(C[C@](C)(O)S)[C@H](C)O -> C=C(C)C(C)O.CC(O)=S | 37 ± 1
C=C(C[C@](C)(O)S)[C@H](C)O -> C=C(C)C(C)O.CC(=O)S | 45 ± 1
C=C(C[C@](C)(O)S)[C@H](C)O -> C=C(CC(C)=O)C(C)O.S | 46 ± 1
C=C(C[C@](C)(O)S)[C@H](C)O -> C=CCC(C)(O)S.CC=O | 89 ± 1
CN1C=NC1C(=O)O -> CN1C=[NH+]C1C(=O)[O-] | 20 ± 1
CN1C=NC1C(=O)O -> C/N=C/N=C\C(=O)O | 23 ± 1
CC(N)C(F)F.ClC1=CPCO1 -> C[C@H](N[C@]1(Cl)CPCO1)C(F)F | 45 ± 1
CC(N)C(F)F.ClC1=CPCO1 -> C[C@](N)(C(F)F)[C@@]1(Cl)CPCO1 | 87 ± 1
CC(N)C(F)F.ClC1=CPCO1 -> C[C@H](N)[C@H](F)[C@@]1(Cl)OCP[C@H]1F | 89 ± 1
C/C=C/C(C)(F)OCC -> CCO/C(C)=C/C(C)F | 54 ± 1
C/C=C/C(C)(F)OCC -> CC/C=C(\C)F.CC=O | 55 ± 1
C/C=C/C(C)(F)OCC -> C/C=C/C(C)(O)F.C=C | 71 ± 1
C/C=C/C(C)(F)OCC -> C=C(F)/C=C/C.CCO | 75 ± 1
C/C=C/C(C)(F)OCC -> CC=C=C(C)F.CCO | 84 ± 1
C/C=C/C(C)(F)OCC -> CC[C@H]1CCO[C@]1(C)F | 96 ± 1
C#CC/C(Br)=C/C=C -> BrC12C=CCC=C1C2 | 50 ± 1
C#CC/C(Br)=C/C=C -> C#CCC1(Br)C=CC1 | 54 ± 1
C#CC/C(Br)=C/C=C -> C=C=C.C=CC#CBr | 77 ± 1
C=C=NSCOC -> CC#N.COC=S | 26 ± 1
C=C=NSCOC -> C=C1N=S(C)CO1 | 65 ± 2